Isomers by computed energy, kcal/mol (gas phase, no zero-point energy; best shapes found; machine-learned potential, ±0.7 kcal/mol)

isomer,energy
C=C1C=C(NC)C/C1=N/N,0
C=C1C/C(=N/C)C/C1=N/N,5
C/N=C1/C[C@@H]2C[C@]2(N=N)C1,15
C=N[C@@]12CC(=C)[C@]1(NN)C2,51